Calculated reaction path (electronic energies, gas phase; ±0.8 kcal/mol)

CN(F)[C@]1(C)CC(=O)N2C[C@H]21 → C=N[C@]1(C)CC(=O)N2C[C@H]21.F (loss of hydrogen fluoride)

22
reactant, positions in Å
C -1.42 1.71 1.31
N -1.06 1.13 0.03
F -2.33 0.66 -0.46
C -0.21 -0.08 0.10
C -0.71 -1.14 1.06
C 1.21 0.42 0.39
C 1.88 0.58 -0.97
O 2.91 1.16 -1.18
N 1.12 -0.06 -2.00
C 1.00 -1.51 -1.66
C -0.09 -0.59 -1.33
H -1.95 1.01 1.95
H -2.05 2.57 1.12
H -0.51 2.04 1.80
H -0.09 -2.04 0.97
H -0.66 -0.81 2.10
H -1.74 -1.42 0.83
H 1.25 1.36 0.92
H 1.77 -0.31 0.97
H 1.62 -1.88 -0.86
H 0.92 -2.15 -2.53
H -0.99 -0.58 -1.94

22
transition state, 45.1 kcal/mol above the reactant
C -1.53 1.58 1.31
N -0.95 1.15 0.15
F -2.63 0.26 -0.33
C -0.12 -0.04 0.17
C -0.45 -1.09 1.21
C 1.30 0.57 0.31
C 1.83 0.71 -1.12
O 2.82 1.32 -1.42
N 1.01 0.00 -2.04
C 1.01 -1.44 -1.67
C -0.10 -0.57 -1.26
H -2.54 1.04 0.86
H -1.72 2.65 1.33
H -1.28 1.09 2.25
H 0.20 -1.95 1.06
H -0.30 -0.73 2.22
H -1.49 -1.41 1.09
H 1.31 1.54 0.80
H 1.94 -0.10 0.88
H 1.73 -1.76 -0.92
H 0.89 -2.11 -2.51
H -1.06 -0.62 -1.75

22
product, -42.8 kcal/mol relative to the reactant
C -0.82 2.17 0.58
N -1.15 0.96 0.44
F -3.53 0.03 -0.15
C -0.16 -0.13 0.39
C -0.68 -1.25 1.27
C 1.28 0.28 0.68
C 1.85 0.70 -0.67
O 2.80 1.40 -0.85
N 1.07 0.15 -1.74
C 1.01 -1.34 -1.57
C -0.09 -0.51 -1.09
H -2.70 0.43 0.10
H -1.60 2.92 0.57
H 0.21 2.52 0.69
H -0.03 -2.13 1.20
H -0.72 -0.93 2.31
H -1.69 -1.54 0.97
H 1.40 1.06 1.43
H 1.85 -0.58 1.04
H 1.69 -1.78 -0.86
H 0.91 -1.87 -2.50
H -1.02 -0.47 -1.64

Changing bonds at start, saddle and product (Å; atoms numbered as listed): C1–H12 1.09, 1.23, 2.61; N2–F3 1.44, 1.95, 2.62; F3–H12 2.47, 1.42, 0.95